Isomers by computed energy, kJ/mol (gas phase, no zero-point energy; best shapes found; from a machine-learned potential)

CC(C)=[NH2+] < CCC=[NH2+] < C/C=C/[NH3+] < CC1C[NH2+]1 < [NH3+]C1CC1
0, 47 ± 1, 83 ± 1, 104 ± 1, 113 ± 1

---

OC1=NC(F)(S)SC1 < CS/C(O)=N/C(F)=S < O=C(CS)/N=C(/F)S < O/C(CS)=N/C(F)=S < OC1(/N=C(/F)S)CS1
0, 8 ± 2, 28 ± 2, 31 ± 2, 101 ± 2

---

C[C@@H]1C[C@@H](C)[C@@H](N)S1 < C/C(=C/N)CC(C)S < C[C@H](C=N)C[C@@H](C)S
0, 62 ± 2, 67 ± 2

---

C=C1N=CN=C(F)C1C < C=N/C(F)=C/CCC#N < FC1=NCN=C2CCC12 < FC1=N[CH-][NH+]=C2CCC12 < FC1C2=C(CC2)N2CN12
0, 42 ± 3, 50 ± 3, 172 ± 3, 310 ± 3

---

CC(=O)N(C)/N=C(\C)CBr < C=C(O)N(C)/N=C(\C)CBr < C=C(O)N(C)N/C(C)=C\Br
0, 96 ± 3, 125 ± 3

---

C=C=CCC(=S)OC=O < C#CCCC(=S)OC=O < C#C/C=C\C(S)OC=O < O=COC1CC=C=CS1 < C1=CC2OCOC1=CS2 < O=C/[O+]=C\CC=C=C[S-]
0, 3 ± 3, 9 ± 3, 18 ± 3, 108 ± 3, 207 ± 9

---

CC1(C)C=NC=NS1 < C=C(C)/C(S)=N/C=N < C=C(C)C1N=CNS1 < C=C(C)/C=N/C=[NH+]/[S-] < C=C1CN2CNSC12
0, 34 ± 2, 38 ± 2, 87 ± 2, 122 ± 2

---

C=NS[C@@]1(OC)OCO[C@@H]1C < C=NOCOC(C)C(=S)OC < C=NOCO/C(C)=C(/S)OC
0, 93 ± 3, 166 ± 3

---

C/C=C1\C(=O)CC1C < C/C=C/C(C)C=C=O < C=C/C(=C/C)C(=C)O < CC#CC(=O)CCC < C=CC1=C(O)CC1C < C/C=C1\C(O)=CC1C
0, 21 ± 1, 39 ± 1, 46 ± 1, 50 ± 1, 62 ± 1

---

C=C[C@@H]1NC(=O)[C@]1(C)N < C=C[C@@H]1N=C(O)[C@]1(C)N < C=C[C@@H]1N(C=O)[C@]1(C)N < C=C/C=[NH+]\C([O-])=C(/C)N
0, 69 ± 3, 73 ± 3, 118 ± 9